Calculated barriers for different R in [R]NC(N)=S ([1,3] hydrogen shift) (gas phase, electronic energies; lowest routes found)

R = bromo: NC(=S)NBr → N/C(S)=N\Br

barrier, kJ/mol
NC(=S)NCl → N/C(S)=N\Cl: 119 ± 2
NC(=S)NBr → N/C(S)=N\Br: 119 ± 1
NC(=S)N[N+](=O)[O-] → [NH2+]=C(S)N=[N+]([O-])[O-]: 131 ± 2
NC(=S)NF → N/C(S)=N\F: 132 ± 2
CS(=O)(=O)NC(N)=S → CS(=O)(=O)/N=C(\N)S: 136 ± 2
NC(=S)NOC(F)(F)F → N/C(S)=N\OC(F)(F)F: 136 ± 3
NC(=S)Nc1ccco1 → N/C(S)=N\c1ccco1: 140 ± 3
NC(=O)NC(N)=S → NC(=O)/N=C(\N)S: 140 ± 2
CONC(N)=S → CO/N=C(\N)S: 142 ± 2
NC(=S)NCCl → N/C(S)=N\CCl: 142 ± 2
NC(=S)NO → N/C(S)=N\O: 143 ± 2
NC(=S)NC(F)(F)F → N/C(S)=N\C(F)(F)F: 143 ± 2
CC(=O)ONC(N)=S → CC(=O)O/N=C(\N)S: 143 ± 2
NC(=S)NS → N/C(S)=N\S: 144 ± 2
NC(=S)Nc1ccc(C(F)(F)F)cc1 → N/C(S)=N\c1ccc(C(F)(F)F)cc1: 145 ± 4
NNC(N)=S → N/N=C(\N)S: 146 ± 1
NC(=S)Nc1cccs1 → N/C(S)=N\c1cccs1: 147 ± 3
CN(C)NC(N)=S → CN(C)/N=C(\N)S: 147 ± 2
CC(=O)NNC(N)=S → CC(=O)N/N=C(\N)S: 148 ± 2
NC(=S)Nc1ccccc1 → N/C(S)=N\c1ccccc1: 148 ± 3
CP(C)NC(N)=S → CP(C)/N=C(\N)S: 149 ± 2
Cc1ccc(NC(N)=S)cc1 → Cc1ccc(/N=C(\N)S)cc1: 149 ± 3
NC(=S)NC(=O)O → N/C(S)=N\C(=O)O: 151 ± 2
NC(=S)Nc1ccc(N)cc1 → N/C(S)=N\c1ccc(N)cc1: 151 ± 3
N#CCNC(N)=S → N#CC/N=C(\N)S: 151 ± 2
NC(=S)NC=O → N/C(S)=N\C=O: 152 ± 2
NC(=S)NC1CO1 → N/C(S)=N\C1CO1: 152 ± 2
COC(=O)NC(N)=S → COC(=O)/N=C(\N)S: 153 ± 2
NC(=S)NC(F)F → N/C(S)=N\C(F)F: 153 ± 2
C#CCNC(N)=S → C#CC/N=C(\N)S: 154 ± 2
C=CNC(N)=S → C=C/N=C(\N)S: 154 ± 2
CC(C)(C)NC(N)=S → CC(C)(C)/N=C(\N)S: 155 ± 2
CNC(N)=S → C/N=C(\N)S: 159 ± 2
NCNC(N)=S → NC/N=C(\N)S: 159 ± 2
NC(=S)NC1CCC1 → N/C(S)=N\C1CCC1: 159 ± 2
CC(C)NC(N)=S → CC(C)/N=C(\N)S: 159 ± 2
CCNC(N)=S → CC/N=C(\N)S: 159 ± 2
NC(=S)NC1CC1 → N/C(S)=N\C1CC1: 160 ± 2
NC(=S)NCF → N/C(S)=N\CF: 160 ± 2
C=C(C)NC(N)=S → C=C(C)/N=C(\N)S: 162 ± 2
NC(=S)N[SiH3] → N/C(S)=N\[SiH3]: 163 ± 2
C[Si](C)(C)NC(N)=S → C[Si](C)(C)/N=C(\N)S: 163 ± 2
NC(=S)NCO → N/C(S)=N\CO: 164 ± 2
C=CCNC(N)=S → C=CC/N=C(\N)S: 164 ± 2
NC(N)=S → N=C(N)S: 165 ± 1
COCNC(N)=S → COC/N=C(\N)S: 166 ± 2
NC(=S)NCc1ccccc1 → N/C(S)=N\Cc1ccccc1: 167 ± 3
NC(=S)NCCO → N/C(S)=N\CCO: 168 ± 2
NC(=S)NB(O)O → [NH2+]=C(S)N=[B-](O)O: 171 ± 2
NC(=S)NCC(=O)O → N/C(S)=N\CC(=O)O: 176 ± 2
CC(=O)CNC(N)=S → CC(=O)C/N=C(\N)S: 182 ± 2